Calculated reaction energies (gas phase, electronic energies; products apart; closed-shell steps only)

reaction, reaction energy (kJ/mol)
NSC1=C/C(=N/CO)C1 >> C=O.N=C1C=C(SN)C1  71 ± 3
OC1CCC(=S)C1 >> C=C(S)CCC=O  46 ± 2
OC1CCC(=S)C1 >> O.S=C1C=CCC1  27 ± 2
OC1CCC(=S)C1 >> OC1C=C(S)CC1  11 ± 2
OC1CCC(=S)C1 >> OC1CC=C(S)C1  11 ± 2
OC1CCC(=S)C1 >> S[C@]12CC[C@H](C1)O2  85 ± 2
OC1CCC(=S)C1 >> CC(=S)CCC=O  24 ± 2
OC1CCC(=S)C1 >> CCC(=S)CC=O  33 ± 2
CC1=NOOC(=O)S1 >> C/C(N=O)=[S+]/C(=O)[O-]  -7 ± 2
CCC(=S)C(=O)C(C)OC >> CCC(=[SH+])/C([O-])=C(\C)OC  130 ± 9
CCC(=S)C(=O)C(C)OC >> C=C.COC(C)C(=O)C=S  135 ± 3
CCC(=S)C(=O)C(C)OC >> C.CCC(=S)C(=O)C(C)=O  -5 ± 3
C=CC(=N)CN(CC)OC >> C=CC(=N)C/N=C/C.CO  -76 ± 3
C=CC(=N)CN(CC)OC >> C=CC(=N)/C=N/CC.CO  -78 ± 3
C=CC(=N)CN(CC)OC >> C=C.C=CC(=N)CNOC  109 ± 3
C=CC(=N)CN(CC)OC >> CON1CC(=N)CCC1C  -87 ± 3
C=CC(O)(CO)CCC >> C/C=C(\O)CCC.C=O  67 ± 2
C=CC(O)(CO)CCC >> CCCC1(O)CCOC1  -36 ± 2
C=CC(O)(CO)CCC >> CCCC(C)C(=O)CO  -62 ± 2
C=CC(O)(CO)CCC >> C=C=C(CO)CCC.O  111 ± 2
C=CC(O)(CO)CCC >> C=C.CCCC(=O)CO  47 ± 2
C=CC(O)(CO)CCC >> C=CC(O)CCC.C=O  95 ± 2
CCC(NN)C(=O)C#N >> CC[C@H]1NN[C@@]1(O)C#N  46 ± 3
CCC(NN)C(=O)C#N >> CCC(=N)C(=O)C#N.N  -45 ± 3
CCC(NN)C(=O)C#N >> CCC1NNC(=N)C1=O  -32 ± 3
C[C@]1(O)O[C@@H](N)C=C[C@@H]1O >> CC(=O)[C@@H](O)/C=C\[C@H](N)O  52 ± 3
C[C@]1(O)O[C@@H](N)C=C[C@@H]1O >> CC(O)(O)[C@@H]1C=C[C@H](N)O1  -2 ± 3
C[C@]1(O)O[C@@H](N)C=C[C@@H]1O >> CC(=O)OC(N)/C=C\CO  -12 ± 3